Loss of isocyanic acid, calculated (gas phase, no zero-point energy; closed-shell steps only; ±0.6 kcal/mol)

(barrier; kcal/mol)
CPC(C)(N)N=C=O | C/P=C(/C)N.N=C=O | 30.1
C/C=C(/N=C=O)N(C)C | CC#CN(C)C.N=C=O | 46.0
CO[SiH](C)OC(N)=O | CO[SiH](C)O.N=C=O | 57.3
CPC(C)(N)N=C=O | C=C(N)PC.N=C=O | 35.7